Hydrogen shift, calculated barrier and reaction energy (electronic energies, gas phase; closed-shell steps only; machine-learned potential)

(barrier, reaction energy; kcal/mol)
- CC1=CC=CCN1O → CC1=[N+](O)[CH-]C=CC1: 51.4 ± 0.6, 23.9 ± 0.6
- CNC1ONC=C1C → CNC1=C(C)[CH-][NH2+]O1: 70.2 ± 0.6, 59.5 ± 0.6
- C[C@H]1[C@@H](C)CCN[C@H]1N → C[C-]1[C@@H](C)CC[NH2+][C@H]1N: 77.8 ± 0.6, 70.7 ± 0.7
- C=C(OC)[C@H]1CO[C@H]1C → C=C(OC)[C-]1C[OH+]C1C: 87.2 ± 0.4, 80.8 ± 0.4
- C[C@H]1C=NO[C@@]1(C)Br → CC1=C[N-][OH+]C1(C)Br: 72.8 ± 0.6, 55.4 ± 0.6
- N=C=C1CC=NN1 → N=C=C1C=C[N-][NH2+]1: 66.2 ± 0.5, 35.7 ± 0.5
- C=C1NCCC=C1C(O)NC → C=C1[NH2+]CC=C[C-]1C(O)NC: 64.2 ± 0.8, 45.4 ± 0.8
- CC1(N=O)CNC=NO1 → CC1(N=O)CN=C[N-][OH+]1: 61.5 ± 0.6, 47.1 ± 0.7
- F[C@H]1C(S)=CNC[C@@H]1Br → FC1C(S)=C[NH2+]C[C-]1Br: 75.4 ± 0.6, 71.8 ± 0.6
- C#C[Si@H]1CN[C@]1(F)C(=O)O → C#C[Si-]1C[NH2+]C1(F)C(=O)O: 59.7 ± 0.8, 28.0 ± 0.7